Loss of hydrogen fluoride, calculated barrier and reaction energy (electronic energies, gas phase; products apart; closed-shell steps only; from a machine-learned potential, ±0.6 kcal/mol)

barrier, reaction energy in kcal/mol
C=CC(C)(C)C(=N)F>>C=CC(C)(C)C#N.F  48.3  2.9
NC(O)/C(CF)=N/O>>C=C(N=O)C(N)O.F  46.4  24.2
COS(=O)(=O)OCC(F)(F)F>>COS(=O)(=O)OC=C(F)F.F  80.4  32.8
CC1(F)CNOC1>>C=C1CNOC1.F  58.4  19.0
O=C=C1SPC1F>>F.O=C=C1C=PS1  44.7  -3.2
O=C[C@@]1(O)CN[C@@H]1F>>F.[CH]NCC(=O)C=O  35.5  42.0